Easiest reactions found, calculated (electronic energies, gas phase; relative to separate molecules; products apart, ions in contact; closed-shell steps only)

Reactions of C=[N+](C)[O-].CC(=O)OCC#N

| product | barrier (kcal/mol) | reaction energy (kcal/mol) | kind |
|---|---|---|---|
| CC(=O)OCC1=NCN(C)O1 | 10.9 ± 0.8 | -26.2 ± 0.8 | [3+2] cycloaddition |
| C=NC.CC1(OCC#N)OO1 | 52.4 ± 0.8 | 45.9 ± 0.8 |  |

Reactions of C=[N+](C)[O-].N#CCS

| product | barrier (kcal/mol) | reaction energy (kcal/mol) | kind |
|---|---|---|---|
| CN(O)CSCC#N | 4.8 ± 0.6 | -21.9 ± 0.6 | addition |
| C=NC.N#CCSO | 37.5 ± 0.6 | -20.5 ± 0.6 |  |

Reactions of C=[N+](C)[O-].CC#CCC#N

| product | barrier (kcal/mol) | reaction energy (kcal/mol) | kind |
|---|---|---|---|
| CC#CCC1=NCN(C)O1 | 14.1 ± 0.7 | -24.8 ± 0.7 | [3+2] cycloaddition |
| C=NO/C(CC#CC)=N\C | 69.4 ± 0.7 | -9.2 ± 0.7 |  |

Reactions of C=[N+](C)[O-].COCCC#N

| product | barrier (kcal/mol) | reaction energy (kcal/mol) | kind |
|---|---|---|---|
| CON(C)COCCC#N | 72.8 ± 0.7 | -13.8 ± 0.7 |  |
| C=NC.C[O+]([O-])CCC#N | 73.0 ± 0.7 | 65.2 ± 0.7 | substitution at oxygen |
| C=N[O-].C[O+](C)CCC#N | 83.8 ± 0.8 | 57.4 ± 0.7 | substitution at carbon |

Reactions of N#CCc1ccc(C(F)(F)F)cc1.O=[O+][O-]

| product | barrier (kcal/mol) | reaction energy (kcal/mol) | kind |
|---|---|---|---|
| N#CCC1=CC=C(C(F)(F)F)[C@@H]2OOO[C@H]12 | 17.3 ± 1.1 | -22.4 ± 1.1 | [3+2] cycloaddition |
| FC(F)(F)c1ccc(CC2=NOOO2)cc1 | 19.1 ± 1.1 | -19.2 ± 1.1 | [3+2] cycloaddition |

Reactions of CC(=O)OCC#N.O=[O+][O-]

| product | barrier (kcal/mol) | reaction energy (kcal/mol) | kind |
|---|---|---|---|
| CC(=O)OCC1=NOOO1 | 18.2 ± 0.7 | -20.0 ± 0.7 | [3+2] cycloaddition |

Reactions of N#CCCF.O=[O+][O-]

| product | barrier (kcal/mol) | reaction energy (kcal/mol) | kind |
|---|---|---|---|
| FCCC1=NOOO1 | 18.8 ± 0.6 | -18.6 ± 0.6 | [3+2] cycloaddition |
| N#CCC(F)OOO | 30.3 ± 2.1 | -49.7 ± 0.6 | addition |

Reactions of C=CCCC#N.O=[O+][O-]

| product | barrier (kcal/mol) | reaction energy (kcal/mol) | kind |
|---|---|---|---|
| N#CCCC1COOO1 | 4.1 ± 1.2 | -56.6 ± 1.5 | [3+2] cycloaddition |
| C=CCCC1=NOOO1 | 18.8 ± 0.6 | -18.7 ± 0.6 | [3+2] cycloaddition |
| C=C(CCC#N)OOO | 31.6 ± 2.1 | -48.6 ± 0.6 | addition |

Reactions of N#CCC(F)(F)F.O=[O+][O-]

| product | barrier (kcal/mol) | reaction energy (kcal/mol) | kind |
|---|---|---|---|
| FC(F)(F)CC1=NOOO1 | 18.8 ± 0.7 | -19.0 ± 0.7 | [3+2] cycloaddition |
| N#CC(OOO)C(F)(F)F | 31.6 ± 2.1 | -34.6 ± 0.7 | addition |

Reactions of COC(=O)CC#N.O=[O+][O-]

| product | barrier (kcal/mol) | reaction energy (kcal/mol) | kind |
|---|---|---|---|
| COC(=O)CC1=NOOO1 | 19.3 ± 0.7 | -19.7 ± 0.7 | [3+2] cycloaddition |
| N#CCC(=O)OCOOO | 29.7 ± 2.1 | -47.5 ± 0.7 | addition |

Reactions of N#CCc1ccco1.O=[O+][O-]

| product | barrier (kcal/mol) | reaction energy (kcal/mol) | kind |
|---|---|---|---|
| N#CCC1=C[C@@H]2OOO[C@@H]2O1 | 4.1 ± 1.9 | -47.9 ± 2.0 | [3+2] cycloaddition |
| N#CC[C@@]12OC=C[C@@H]1OOO2 | 5.7 ± 2.0 | -44.0 ± 2.0 | [3+2] cycloaddition |

Reactions of N#CCc1ccncc1.O=COO

| product | barrier (kcal/mol) | reaction energy (kcal/mol) | kind |
|---|---|---|---|
| N#CCC1=CC=N[C@@H]2O[C@H]12.O=CO | 27.1 ± 0.9 | -23.2 ± 0.9 |  |
| N#CCC1(OOC=O)C=CN=CC1 | 55.6 ± 0.9 | 15.2 ± 0.9 | addition |